Calculated reactions, lowest barriers found (gas phase, no zero-point energy; reactants and products apart; closed-shell steps only; ±0.4 kcal/mol)

Reactant: C#CCC#N.CN(C)C
Product: C=C(CC#N)CN(C)C
Barrier: 55.3 kcal/mol
Reaction energy: -43.1 kcal/mol

Reactant: C#CCC#N.CN(C)C
Product: C=C=CCN(C)C.[C-]#[NH+]
Barrier: 74.6 kcal/mol
Reaction energy: +15.6 kcal/mol

Reactant: C#CCC#N.CN(C)C
Product: C#CC/C(=N/C)N(C)C
Barrier: 74.7 kcal/mol
Reaction energy: -7.9 kcal/mol

Reactant: SC1CC=CO1
Product: O=CCCC=S
Barrier: 37.3 kcal/mol
Reaction energy: -0.2 kcal/mol

Reactant: SC1CC=CO1
Product: O/C=C\CC=S
Barrier: 40.3 kcal/mol
Reaction energy: +6.8 kcal/mol

Reactant: SC1CC=CO1
Product: S.c1ccoc1
Barrier: 53.7 kcal/mol
Reaction energy: +3.0 kcal/mol

Reactant: SC1CC=CO1
Product: C/C=C\OC=S
Barrier: 78.5 kcal/mol
Reaction energy: +6.0 kcal/mol

Reactant: C#N.[N-]=[N+]=N
Product: [N-]=[N+]=NC=N
Barrier: 24.7 kcal/mol
Reaction energy: -10.8 kcal/mol

Reactant: C#N.[N-]=[N+]=N
Product: c1nnn[nH]1
Barrier: 26.0 kcal/mol
Reaction energy: -24.7 kcal/mol

Reactant: C#N.[N-]=[N+]=N
Product: c1nn[nH]n1
Barrier: 32.4 kcal/mol
Reaction energy: -26.7 kcal/mol

Reactant: C#N.[N-]=[N+]=N
Product: C=NN=[N+]=[N-]
Barrier: 45.1 kcal/mol
Reaction energy: +15.7 kcal/mol

Reactant: C=C(C)C#N.CN
Product: CNCC(C)=C=N
Barrier: 45.2 kcal/mol
Reaction energy: +9.2 kcal/mol

Reactant: C=C(C)C#N.CN
Product: C=C(C)C(=N)NC
Barrier: 48.3 kcal/mol
Reaction energy: -14.4 kcal/mol

Reactant: C=C(C)C#N.CN
Product: CNC(C)(C)C#N
Barrier: 51.4 kcal/mol
Reaction energy: -19.8 kcal/mol